CC(=O)C=C=O with 8 partners: lowest calculated barriers found (gas phase, no zero-point energy; relative to separate molecules; machine-learned potential)

| partner | products | barrier (kcal/mol) | reaction energy (kcal/mol) |
|---|---|---|---|
| aniline | CC(=O)/C=C(\O)Nc1ccccc1 | 24.1 ± 0.9 | -12.6 ± 0.9 |
| methylenetrimethylphosphorane | CC1=CC(=O)CP(C)(C)(C)O1 | -3.6 ± 0.8 | -46.4 ± 0.8 |
| nitrone | CC(=O)/C=C1\OCN(C)O1 | 2.1 ± 0.7 | -20.9 ± 0.7 |
| methanethiol | CSC(=O)CC(C)=O | 33.1 ± 0.6 | -29.0 ± 0.6 |
| silane | CC(=O)C([SiH3])C=O | 30.5 ± 0.5 | -25.1 ± 0.5 |
| methylamine | C[NH2+]C(=O)/C=C(\C)[O-] | 4.3 ± 0.6 | -4.4 ± 0.6 |
| dimethylborane | CB(C)C(C=O)C(C)=O | 6.7 ± 0.6 | -29.1 ± 0.6 |
| 1,3-butadiene | CC(=O)C1CC=CCC1=O | 27.3 ± 2.0 | -40.9 ± 0.4 |